Calculated reactions, lowest barriers found (gas phase, no zero-point energy; products apart; closed-shell steps only; machine-learned potential, ±0.4 kcal/mol)

CC(=O)OCC(=O)OO
* CC(=O)OCC1(O)OO1, activation energy 54.0 kcal/mol, energy change 16.0 kcal/mol
* CC1(O)OC=C(OO)O1, activation energy 57.4 kcal/mol, energy change 35.5 kcal/mol
* C=C=O.O=C(CO)OO, activation energy 77.7 kcal/mol, energy change 38.5 kcal/mol  (loss of ketene)
* C=C(O)OCC(=O)OO, activation energy 77.8 kcal/mol, energy change 28.1 kcal/mol  ([1,3] hydrogen shift)
* CC(=O)O/C=C(/O)OO, activation energy 77.9 kcal/mol, energy change 25.9 kcal/mol  ([1,3] hydrogen shift)